FC(F)(F)CS with 5 partners: lowest computed barriers found (electronic energies, gas phase; relative to separate molecules; closed-shell steps only; machine-learned potential, ±0.8 kcal/mol)

| partner | products | barrier (kcal/mol) | reaction energy (kcal/mol) |
|---|---|---|---|
| formonitrile oxide | O/N=C\SCC(F)(F)F | 17.6 | -30.6 |
| pyrrole | FC(F)(F)CSC1C=CCN1 | 34.6 | 3.0 |
| phenol | OC1(SCC(F)(F)F)C=CCC=C1 | 43.4 | 13.8 |
| hydrogen cyanide | N=CSCC(F)(F)F | 53.6 | -10.1 |
| N,N-dimethylvinylamine | CN(C)CCSCC(F)(F)F | 63.0 | -18.0 |